Substituent effects on [R]C=C=C with N,N-dimethylvinylamine (addition), calculated (gas phase, no zero-point energy; relative to separate molecules; lowest routes found; ±3 kJ/mol)

R = chloromethyl: C=C=CCCl.C=CN(C)C → C#CC(CCl)CCN(C)C

barrier, kJ/mol
C=C=CCCl.C=CN(C)C → C#CC(CCl)CCN(C)C: 149
C=C=C.C=CN(C)C → C#CCCCN(C)C: 146
C=C=COC.C=CN(C)C → C#CC(CCN(C)C)OC: 136
C=C=CSC.C=CN(C)C → C#CC(CCN(C)C)SC: 151
C=C=CCC(=O)O.C=CN(C)C → C#CC(CCN(C)C)CC(=O)O: 143